Calculated reaction path (gas phase, electronic energies; from a machine-learned potential, ±0.4 kcal/mol)

NOC/C=N/O → NO/C=C\NO

Start (Å)
N 1.32 -0.47 1.27
O 1.39 0.67 0.40
C 0.90 0.28 -0.86
C -0.58 0.05 -0.90
N -1.29 0.17 0.15
O -2.64 -0.08 -0.13
H 2.08 -0.29 1.92
H 0.45 -0.34 1.78
H 1.40 -0.63 -1.20
H 1.15 1.09 -1.54
H -1.04 -0.22 -1.84
H -3.05 0.03 0.73

Saddle point (Å), 59.1 kcal/mol above the start
N 1.31 -0.37 1.03
O 1.34 0.88 0.37
C 0.86 0.40 -0.93
C -0.57 0.24 -0.93
N -1.24 0.12 0.16
O -2.60 -0.20 -0.13
H 2.08 -0.43 1.69
H 0.39 -0.46 1.47
H 1.31 -0.88 -0.03
H 1.30 0.99 -1.73
H -1.07 0.08 -1.89
H -3.02 -0.12 0.72

Product (Å), +11.8 kcal/mol from the start
N 1.46 -0.53 0.93
O 1.82 0.45 -0.06
C 0.77 0.75 -0.89
C -0.55 0.58 -0.74
N -1.25 0.09 0.37
O -2.30 -0.78 -0.09
H 1.98 -0.22 1.74
H -0.63 -0.48 0.93
H 1.91 -1.38 0.60
H 1.14 1.27 -1.76
H -1.18 0.93 -1.55
H -3.07 -0.42 0.33

Bond lengths, start to saddle to product (Å; atoms in order): N1–H8 1.02, 1.02, 2.09; C3–H9 1.09, 1.63, 2.85; N1–H9 2.48, 1.18, 1.02; N5–H8 2.44, 2.17, 1.01